Isomers by computed energy, kJ/mol (electronic energies, gas phase; best shapes found; ±2 kJ/mol)

isomer,energy
CO[C@H]1BNC[C@@H]1C,0
C=C(C)C(BN)OC,28
C=NBC(CC)OC,103
CO[C@H]1[BH2-][NH+]=C[C@@H]1C,104